Loss of ketene, calculated reaction energy and barrier (gas phase, electronic energies; products apart; closed-shell steps only; machine-learned potential)

(reaction energy, barrier; kcal/mol)
CNC(CO)OC(C)=O | C=C=O.CNC(O)CO | 40.0 ± 0.6 | 83.6 ± 0.6
C=CC(=O)COC(C)=O | C=C=O.C=CC(=O)CO | 36.9 ± 0.4 | 78.0 ± 0.4
CC(=O)NCC(=O)/C=C\Br | C=C=O.NCC(=O)/C=C\Br | 42.6 ± 0.7 | 82.0 ± 0.7
CC(=O)OC(C)(O)C#N | C=C=O.CC(O)(O)C#N | 38.8 ± 0.6 | 69.5 ± 0.6
CSCC(=O)/C=C/NC(C)=O | C=C=O.CSCC(=O)/C=C/N | 37.4 ± 0.8 | 84.2 ± 0.8
CC(=O)OCC(=O)/C=C/B(O)O | C=C=O.O=C(/C=C/B(O)O)CO | 41.6 ± 0.8 | 73.2 ± 0.8
CC(=O)/C=C/OC(C)=O | C=C=O.CC(=O)/C=C/O | 34.5 ± 0.4 | 67.9 ± 0.4
C=C(O)C(C)(Br)C=N | C=C=O.CC(Br)C=N | 16.2 ± 0.6 | 94.5 ± 0.6
CC(=O)C(C)(O)C#N | C=C=O.CC(O)=C=N | 58.5 ± 0.6 | 75.3 ± 0.6
C=C(O)CC#C[SiH2]C | C=C=C[SiH2]C.C=C=O | 21.8 ± 0.6 | 49.9 ± 0.6